Calculated reaction energies (gas phase, electronic energies; relative to separate molecules; ±3 kJ/mol)

CC(C)c1c[cH:1][cH:2]cn1.[BrH:3]>>CC(C)C1=C[CH:1]([Br:3])[CH2:2]C=N1
broken Br3-H4; formed C1-Br3, C2-H4
ΔE = 44 kJ/mol

CC(C)[c:1]1nccc[cH:2]1.[BrH:3]>>CC(C)[C:1]1([Br:3])N=CC=C[CH2:2]1
broken Br3-H4; formed C1-Br3, C2-H4
ΔE = 52 kJ/mol

CC(C)[c:1]1nccc[cH:2]1.[BrH:3]>>CC(C)[C@H:1]1N=CC=C[C@@H:2]1[Br:3]
broken Br3-H4; formed C1-H4, C2-Br3
ΔE = 63 kJ/mol